Loss of acetylene, calculated reaction energy (gas phase, no zero-point energy; products apart; closed-shell steps only; from a machine-learned potential, ±2 kJ/mol)

(reaction energy; kJ/mol)
C=CC(N)C=S>>C#C.N/C=C/S  148
C=CSC(=O)Cl>>C#C.OC(=S)Cl  197
C=CN/C(CC)=C(/C)CC>>C#C.CCC(=N)C(C)CC  135
C=CC(=C=C(C)F)CC>>C#C.CCC#CC(C)F  176
C=CC(=O)C(=C)C(C)Cl>>C#C.CC(=C=O)C(C)Cl  183
C=CSC(=O)Cl>>C#C.O=C(S)Cl  163